Easiest reactions found, calculated (gas phase, electronic energies; products apart; machine-learned potential, ±0.7 kcal/mol)

Reactions of C[C@@H](C(=O)O)[C@@H](S)CCF

| product | barrier (kcal/mol) | reaction energy (kcal/mol) | kind |
|---|---|---|---|
| C[C@@H]1[C@H](CCF)SC1(O)O | 44.3 | +19.0 |  |
| C[C@H]1C(=O)S[C@H]1CCF.O | 54.6 | +16.8 | loss of water |
| CC(/C=C/CF)C(=O)O.S | 73.1 | +21.2 | loss of hydrogen sulfide |
| CC(=C(O)O)C(S)CCF | 75.0 | +21.6 | [1,3] hydrogen shift |
| CCC(S)CCF.O=C=O | 76.8 | -5.0 | loss of carbon dioxide |
| CCC(=O)O.FCCC=S | 83.0 | +22.1 |  |